Isomers, calculated energies in kcal/mol (gas phase, no zero-point energy; best shapes found; machine-learned potential)

OC1=CNC(Br)OC1=S < OC(=S)/C(O)=C\N=C\Br < O=C1CNC(Br)OC1=S
0.0, 4.7 ± 0.6, 7.3 ± 0.6

---

CC1=C(S)C(C)(O)C1=O < C/C(C=O)=C1\SC1(C)O < CC1=C(O)C(C)(O)C1=S < C[C@@H]1C(=O)[C@](C)(O)C1=S < C[C@@H]1C(=O)[C@]2(C)O[C@]12S
0.0, 4.5 ± 0.6, 4.7 ± 0.6, 8.0 ± 0.6, 22.3 ± 0.6

---

O=C(P)NN/N=C(\S)Cl < [NH-]/[NH+]=N/C(S)(Cl)C(=O)P < [NH-]/[NH+]=N\C(S)(Cl)C(=O)P < O=C(P)C(S)(Cl)N1NN1 < O=C(P)C([S-])(Cl)[NH+]1NN1 < OC(=P)C(S)(Cl)N1NN1
0.0, 19.1 ± 0.7, 21.3 ± 0.7, 44.1 ± 0.6, 53.3 ± 0.6, 54.1 ± 0.6

---

CC(S)CC#N < C=C(N)C(C)=S < C=C(C)C(=N)S < CC1(C)SC1=N < CC1(S)CC1=N
0.0, 12.0 ± 0.4, 13.4 ± 0.4, 16.7 ± 0.4, 38.5 ± 0.4

---

CC[C@@]12C=C[C@@H](CC1)C2 < CC1C=CC2(CC1)CC2 < C=C=C(CC)C/C=C/C < C=CC(C)C=C=CCC < CCC1=C=CC(C)CC1
0.0, 8.0 ± 0.4, 34.6 ± 0.4, 36.5 ± 0.4, 40.9 ± 0.4

---

N=CCC=C=C=C=O < C=CC1=CNC1=C=O < O=CC1=C2C=CC2N1 < O=C=C1NC2CC=C12 < [O-]/C=C1/[NH+]=C2CC=C21
0.0, 7.3 ± 0.6, 31.7 ± 0.6, 44.1 ± 0.6, 67.1 ± 0.7

---

OC(Cl)C1(O)CCOCC1 < OCC[C@@]1([C@H](O)Cl)CCO1 < OC/C=C(/CCO)C(O)Cl
0.0, 20.1 ± 0.7, 21.1 ± 0.7

---

C/N=C/C(=O)O < C/N=C\C(=O)O < O=C(O)C1CN1 < N=CC=C(O)O < C=[NH+]/C=C(\[O-])O < C/[NH+]=C/C(=O)[O-] < C=NC=C(O)O < C=[NH+]/C=C(/[O-])O < OC1(O)C2CN21 < OC(O)=C1CN1 < OC1(O)[C@@H]2N[C@@H]21
0.0, 5.7 ± 0.4, 8.8 ± 0.4, 13.9 ± 0.4, 17.1 ± 0.5, 18.0 ± 0.4, 18.6 ± 0.4, 19.8 ± 0.4, 48.6 ± 0.4, 50.8 ± 0.4, 61.8 ± 0.4

---

CC(=O)SNC=N < C=C(O)SNC=N ≈ C=C1OC(N)NS1 < C=C(O)S/N=C/N < C=C(OC=N)SN < C=C([O-])S/[NH+]=C\N
0.0, 14.0 ± 0.5, 14.0 ± 0.5, 14.3 ± 0.5, 27.5 ± 0.5, 29.9 ± 0.5

---

CCC=N < C/C=C/N < C/C=N/C < C=CCN < CC1CN1 < C=[NH+][CH-]C
0.0, 2.1 ± 0.3, 3.9 ± 0.3, 8.3 ± 0.3, 16.4 ± 0.3, 36.2 ± 0.3